Easiest reactions found, calculated (gas phase, electronic energies; products apart)

{"reactant": "CCC(=S)C(C)/N=C/N", "reactions_kj_mol": [{"product": "CC[C@@]1(C)C=N[C@@H](N)S1", "barrier": 187, "reaction_energy": -38, "error": 3}, {"product": "C/C=C(\\S)CC.N#CN", "barrier": 201, "reaction_energy": 61, "error": 3}, {"product": "CCC(=S)C(C)NC=N", "barrier": 202, "reaction_energy": -2, "error": 3, "type": "[1,3] hydrogen shift"}, {"product": "CC/C(S)=C(C)\\N=C\\N", "barrier": 244, "reaction_energy": 1, "error": 3, "type": "[1,3] hydrogen shift"}, {"product": "C/C=C(\\S)C(C)/N=C/N", "barrier": 269, "reaction_energy": 12, "error": 3, "type": "[1,3] hydrogen shift"}]}

* * *

{"reactant": "CCOCC(=C=O)N=O", "reactions_kj_mol": [{"product": "CCOC(=O)C1=NOC1", "barrier": 159, "reaction_energy": -87, "error": 3}, {"product": "C=C(C=O)N=O.CC=O", "barrier": 184, "reaction_energy": 42, "error": 9, "type": "loss of acetaldehyde"}, {"product": "C=C.O=C=C(CO)N=O", "barrier": 299, "reaction_energy": 74, "error": 3, "type": "loss of ethylene"}, {"product": "CCC1(N=O)COC1=O", "barrier": 307, "reaction_energy": -74, "error": 9}, {"product": "CC1OCC(N=O)=C1O", "barrier": 318, "reaction_energy": -60, "error": 3}]}

* * *

{"reactant": "N/C(Cl)=C/C1(Cl)CCN1", "reactions_kj_mol": [{"product": "Cl.N/C(Cl)=C/C1=CCN1", "barrier": 89, "reaction_energy": 89, "error": 3, "type": "loss of hydrogen chloride"}, {"product": "Cl.N=C=CC1(Cl)CCN1", "barrier": 174, "reaction_energy": 96, "error": 3, "type": "loss of hydrogen chloride"}, {"product": "N=C(Cl)/C=C(\\Cl)CCN", "barrier": 232, "reaction_energy": -36, "error": 3}]}